Calculated reaction energies (electronic energies, gas phase; reactants and products apart; machine-learned potential)

Start: CC#CC(C)(C)NC

| product | reaction energy (kcal/mol) |
|---|---|
| C=N.CC=C=C(C)C | 17.8 ± 0.6 |
| C#CC.CN=C(C)C | 18.3 ± 0.6 |
| C=C(C)C#CC.CN | 17.5 ± 0.6 |
| CNC1=C(C)C1(C)C | 14.1 ± 0.6 |
| C/C=C1/N(C)C1(C)C | 5.8 ± 0.6 |

Start: COC(=S)CO.N#C/N=C/S

| product | reaction energy (kcal/mol) |
|---|---|
| COC(S)(CO)S/C=N/C#N | -3.3 ± 0.8 |
| COC(=S)COC(S)N=C=N | -2.6 ± 0.8 |
| CO[C@]1(CO)SN=C=N[C@@H]1S | 26.7 ± 0.8 |
| CO[C@]1(CO)SN=C=N[C@H]1S | 29.7 ± 0.8 |

Start: CC1=CC=C=C1

| product | reaction energy (kcal/mol) |
|---|---|
| CC1=CC#CC1 | 11.3 ± 2.0 |
| CC1C#CC=C1 | 14.2 ± 2.0 |
| C=C1C=CC=C1 | -70.0 ± 2.0 |